Calculated barriers for different R in [R]C1CS1 with acetaldehyde enolate (electronic energies, gas phase; relative to the pair in contact; products in contact; lowest routes found; machine-learned potential, ±0.6 kcal/mol)

R = cyclopropyl: C1CC1C1CS1.C=C[O-] → C=C([S-])C1CC1.C=CO

| R | barrier (kcal/mol) | reaction energy (kcal/mol) |
|---|---|---|
| trifluoromethyl | 31.9 | -21.1 |
| cyclobutyl | 37.2 | -20.8 |
| cyclopropyl | 37.4 | -19.0 |
| isopropyl | 37.4 | -16.5 |
| dimethylamino | 39.0 | -16.8 |
| methoxymethyl | 40.7 | -16.8 |